Computed reactions and their energies (electronic energies, gas phase; relative to separate molecules; products apart, ions in contact; closed-shell steps only; from a machine-learned potential, ±0.6 kcal/mol)

reactant: CCPC(O)(Cl)Br
product: Br.CCPC(=O)Cl
reaction energy: -2.8 kcal/mol

reactant: CCPC(O)(Cl)Br
product: CCPC(=O)Br.Cl
reaction energy: -4.8 kcal/mol

reactant: CCPC(O)(Cl)Br
product: Br.CC/P=C(\O)Cl
reaction energy: +14.7 kcal/mol

reactant: CCPC(O)(Cl)Br
product: Br.CC/P=C(/O)Cl
reaction energy: +14.9 kcal/mol

reactant: CCPC(O)(Cl)Br
product: CC[PH](Br)=C(O)Cl
reaction energy: +12.7 kcal/mol

reactant: CCPC(O)(Cl)Br
product: CC/P=C(/O)Br.Cl
reaction energy: +13.9 kcal/mol

reactant: CCPC(O)(Cl)Br
product: CC[PH](Cl)=C(O)Br
reaction energy: +13.5 kcal/mol

reactant: N#C[Si@@H]1CNC[C@@H]1N=N
product: N#C[SiH]1CNCC1=[N+]=[N-].[H][H]
reaction energy: +22.4 kcal/mol

reactant: N#C[Si@@H]1CNC[C@@H]1N=N
product: N=C1N=N[C@H]2CNC[Si@@H]12
reaction energy: +11.8 kcal/mol

reactant: N#C[Si@@H]1CNC[C@@H]1N=N
product: CNC[SiH](C#N)C=[N+]=[N-]
reaction energy: +0.7 kcal/mol

reactant: N#C[Si@@H]1CNC[C@@H]1N=N
product: C#N.C1NC[Si@H]2N=N[C@@H]12
reaction energy: +38.9 kcal/mol

reactant: N#C[Si@@H]1CNC[C@@H]1N=N
product: N=N[C@H]1CN2C[Si@H]1C2=N
reaction energy: +43.2 kcal/mol

reactant: C=C/C(C)=C(/N)OC
product: COC1(N)CC=C1C
reaction energy: +10.1 kcal/mol

reactant: C=C/C(C)=C(/N)OC
product: CC/C=C(/C)C(N)=O
reaction energy: -33.0 kcal/mol

reactant: C=C/C(C)=C(/N)OC
product: C=CC(C)(C)C(N)=O
reaction energy: -32.5 kcal/mol

reactant: C=C=C1OC(Cl)[SiH2]1
product: [CH]OC(=C=C)[SiH2]Cl
reaction energy: +13.3 kcal/mol

reactant: C=C=C1OC(Cl)[SiH2]1
product: C=C=C(Cl)[SiH2]C=O
reaction energy: -12.3 kcal/mol

reactant: C=C=C1OC(Cl)[SiH2]1
product: C=C=C1OC=[SiH]1.Cl
reaction energy: +42.6 kcal/mol

reactant: C=C=C1OC(Cl)[SiH2]1
product: ClC1OCC#C[SiH2]1
reaction energy: -2.8 kcal/mol

reactant: COC1=C(N)CCN1C
product: CN1CCC(C)(N)C1=O
reaction energy: -44.0 kcal/mol

reactant: COC1=C(N)CCN1C
product: CO[C@@]12[C@H](N)[C@@H]1CN2C
reaction energy: +32.5 kcal/mol

reactant: CSP1O[C@@H](S)N(C)[C@H]1C
product: CSP1OC([S-])[NH+](C)C1C
reaction energy: +15.4 kcal/mol

reactant: CSP1O[C@@H](S)N(C)[C@H]1C
product: CSP(O)C(C)N(C)C=S
reaction energy: -6.5 kcal/mol

reactant: CSP1O[C@@H](S)N(C)[C@H]1C
product: CSPC(C)N(C)C(=O)S
reaction energy: +1.8 kcal/mol

reactant: CSP1O[C@@H](S)N(C)[C@H]1C
product: C=CP(OC(S)NC)SC
reaction energy: +17.7 kcal/mol

reactant: CSP1O[C@@H](S)N(C)[C@H]1C
product: CS/P=C(\C)N(C)C(O)S
reaction energy: +26.1 kcal/mol

reactant: O=C=C1C2CN12
product: C=NC=C=C=O
reaction energy: -34.2 kcal/mol

reactant: O=C=C1C2CN12
product: O=C=C=C1CN1
reaction energy: -18.8 kcal/mol

reactant: O=C=C1C2CN12
product: [O-]/C=C1\C2C=[N+]12
reaction energy: +24.3 kcal/mol

reactant: O=C=C1C2CN12
product: O=C=CC1C=N1
reaction energy: -27.9 kcal/mol

reactant: C=CC(C)CN(C)N
product: C[C@@H]1CN(C)N[C@H]1C
reaction energy: -16.2 kcal/mol

reactant: C=CC(=O)C1(/N=C/C)CO1
product: C=CC(=O)/C(C=O)=N/CC
reaction energy: -14.2 kcal/mol

reactant: C=CC(=O)C1(/N=C/C)CO1
product: CC(CC=C=O)/N=C1\CO1
reaction energy: +8.8 kcal/mol

reactant: C=CC(=O)C1(/N=C/C)CO1
product: C=C/N=C(/CO)C(=O)C=C
reaction energy: -8.4 kcal/mol

reactant: C=CC(=O)C1(/N=C/C)CO1
product: C=C/N=C(/OC)C(=O)C=C
reaction energy: -7.6 kcal/mol

reactant: C[C@@H](CN)[C@@H](F)P(N)[C@@H](N)O
product: C[C@@H](CN)[C@@H](F)P(=[NH2+])=C[O-].N
reaction energy: +11.5 kcal/mol

reactant: C[C@@H](CN)[C@@H](F)P(N)[C@@H](N)O
product: C[C@@H](CN)[C@@H](F)P(N)C=N.O
reaction energy: +13.1 kcal/mol

reactant: C[C@@H](CN)[C@@H](F)P(N)[C@@H](N)O
product: C=C(C)[C@@H](F)P(N)[C@@H](N)O.N
reaction energy: +11.5 kcal/mol

reactant: C[C@@H](CN)[C@@H](F)P(N)[C@@H](N)O
product: C=N.CC[C@@H](F)P(N)[C@@H](N)O
reaction energy: +20.1 kcal/mol

reactant: C=C(N)C(C)C.NC(=S)N=O
product: CC(C)C(=[NH2+])CO/N=C(\N)[S-]
reaction energy: -8.4 kcal/mol

reactant: C=C(N)C(C)C.NC(=S)N=O
product: CC(=[NH2+])C(C)C.N=C([S-])N=O
reaction energy: +4.8 kcal/mol

reactant: CS/C=C\SC(C)(O)Cl
product: CS/C=C\SC(C)=O.Cl
reaction energy: -0.7 kcal/mol

reactant: CS/C=C\SC(C)(O)Cl
product: CC(=O)Cl.CSCC=S
reaction energy: +4.9 kcal/mol

reactant: CS/C=C\SC(C)(O)Cl
product: C=C(O)S/C=C\SC.Cl
reaction energy: +19.1 kcal/mol

reactant: CS/C=C\SC(C)(O)Cl
product: CC(=O)Cl.CS/C=C\S
reaction energy: +5.0 kcal/mol

reactant: CS/C=C\SC(C)(O)Cl
product: C=C(O)Cl.CSCC=S
reaction energy: +25.5 kcal/mol